Isomers by computed energy, eV (gas phase, electronic energies; best shapes found; ±0.02 eV)

C[C@@]1(Br)CCS[C@@H]1Cl  0.00
C[C@@H]1CCS[C@]1(Cl)Br  0.15
CC1CC[S+](Cl)[C-]1Br  1.17

---

C=C=C(F)C(C)N=C  0.00
C=CCNCC#CF  0.98
CC1CN1CC#CF  1.28

---

NC[C@]12C=CC[C@H]1N2  0.00
NC[C@@]12C=CN[C@@H]1C2  0.05
NCC1=CN[C@H]2C[C@@H]12  0.09
NCC1=CC[C@@H]2N[C@H]12  0.14
C=C(CN)C1CC=N1  0.60
NCC1=C[C@@H]2C[C@H]1N2  0.96

---

C=C/C=C(/S)C=C  0.00
C1=C2SCCC2C1  0.08
C/C=C/CC=C=S  0.24
C=CCCC=C=S  0.33
C=CC1CC=C1S  0.47
C[C@@H]1[C@@H]2C=C[C@]12S  1.31

---

C=C[C@@]1(O)N=N[C@@H](C)N1  0.00
C=CC(O)(N=N)/N=C/C  0.79
C=C[C@@]1([O-])N=[NH+][C@@H](C)N1  1.49

---

C#CC(N)(F)C(C)=C=O  0.00
COC#CC(N)=C=CF  1.84
C#CC(N)(F)C#COC  1.93